Calculated relative energies of isomers, kcal/mol (gas phase, no zero-point energy; best shapes found; from a machine-learned potential, ±0.6 kcal/mol)

NC1=NC=CC1  0.0
C=C=NC(=C)N  32.4
N#CCC[C]N  38.7
NC1=N[C]CC1  52.5

CC1(Br)C=CC(=O)C1  0.0
CC1=CC(O)=CC1Br  11.4
C=C1C=C(O)CC1Br  12.0
CC1=C(Br)CC(O)=C1  12.0
CC1C=C(O)C=C1Br  14.2
C=C(C)C(Br)C=C=O  27.0